Easiest reactions found, calculated (gas phase, electronic energies; products apart; ±0.7 kcal/mol)

Reactant: C[C@H]1[C@@H](CN)C=C[Si@@]1(C)O
Product: C=N.C[C@H]1C=CC[Si@@]1(C)O
Reaction energy: 27.3 kcal/mol
Barrier: 54.5 kcal/mol

Reactant: C[C@H]1[C@@H](CN)C=C[Si@@]1(C)O
Product: CCC(/C=C\[Si](C)=O)CN
Reaction energy: 35.8 kcal/mol
Barrier: 67.8 kcal/mol

Reactant: C[C@H]1[C@@H](CN)C=C[Si@@]1(C)O
Product: C=C[C@H](CN)[C@H](C)[Si](C)=O
Reaction energy: 40.0 kcal/mol
Barrier: 68.1 kcal/mol

Reactant: C[C@H]1[C@@H](CN)C=C[Si@@]1(C)O
Product: C.CC1C(CN)=CC=[Si]1O
Reaction energy: 57.6 kcal/mol
Barrier: 84.5 kcal/mol


Reactant: CC(Br)N(C)N(C)O
Product: CN=O.CNC(C)Br
Reaction energy: 8.3 kcal/mol
Barrier: 47.0 kcal/mol


Reactant: C[C@H]1C[C@@]1(F)C=O
Product: C=CC/C(F)=C\O
Reaction energy: 5.9 kcal/mol
Barrier: 35.7 kcal/mol


Reactant: CC1=C=NC(=O)P(CS)CC1
Product: C/C(=C\N=C=O)C/C=P/CS
Reaction energy: -9.7 kcal/mol
Barrier: 52.8 kcal/mol

Reactant: CC1=C=NC(=O)P(CS)CC1
Product: C=C1CCP(CS)C2(O)N=C12
Reaction energy: 22.7 kcal/mol
Barrier: 56.9 kcal/mol